Isomers by computed energy, kcal/mol (electronic energies, gas phase; best shapes found; ±0.6 kcal/mol)

| isomer | energy |
|---|---|
| C=C/N=C(\N)SC(C)=N | 0.0 |
| C/C=N\C(=N)SC(C)=N | 0.5 |
| C=C(N)SC(=N)/N=C\C | 6.9 |

| isomer | energy |
|---|---|
| CC1=CN=C(O)C(=O)C1=O | 0.0 |
| C/C(=C/N=C=O)C(=O)C=O | 4.1 |
| O=C=NCC1CC(=O)C1=O | 6.2 |
| CC1C=NC(=O)C(=O)C1=O | 9.0 |
| O=C1C(=O)[C@@H]2C[C@@H]2N=C1O | 12.4 |
| [C-]#[N+]C(=O)C(=O)C(=O)CC | 28.8 |

| isomer | energy |
|---|---|
| CC(C)=C(C=O)/C=N/O | 0.0 |
| C=C(C)C(=C/O)/C=N/O | 0.7 |
| C=C(C)/C(C=O)=C/NO | 6.8 |
| CC1=C(/C=N/O)C(O)C1 | 14.2 |

| isomer | energy |
|---|---|
| C[C@]1(N)C(=S)[C@@H]1N | 0.0 |
| C[C@@]12N[C@@]1(S)[C@@H]2N | 16.8 |
| C=C1[NH2+][C-](S)C1N | 39.2 |